Calculated relative energies of isomers, kJ/mol (gas phase, electronic energies; best shapes found; ±3 kJ/mol)

| isomer | energy |
|---|---|
| C=C(C)C(N)(O)C(=N)CO | 0 |
| C=C(C)[C@](N)(O)[C@]1(N)CO1 | 54 |
| C=C(C)[C@](N)(O)[C@]1([NH3+])[CH-]O1 | 319 |